[1,5] shift of a group, calculated barrier and reaction energy (gas phase, electronic energies; machine-learned potential, ±0.6 kcal/mol)

(barrier, reaction energy; kcal/mol)
CC1C/C1=C(/Cl)C(=O)Br | C/C=C1/COC(Br)=C1Cl | 35.4 | -5.5
C=C([S-])CC(O)[N+](=O)[O-] | C=C(CC(O)N=O)S[O-] | 47.0 | 12.7
O=C/C=C(/F)OC(=O)F | O=C(F)/C=C\OC(=O)F | 10.0 | -17.2
CCC1(F)C=CC(F)=C1C | CCC1=CC=C(F)C1(C)F | 53.4 | 2.3
C=CC1=C(NS)CC(C)OC1 | CC1CC(=N)/C(=C\CS)CO1 | 42.0 | -11.2
CC1(O)N=CC=C1N=O | CC1=NC=CC1(O)N=O | 46.4 | -0.8